Calculated reactions (electronic energies, gas phase; ±0.5 kcal/mol)

CC1(O)NC=NN1
1. C/C(O)=[NH+]/[N-]C=N; Ea = 32.5 kcal/mol  (ring opening)
2. Cc1ncn[nH]1.O; Ea = 33.7 kcal/mol  (loss of water)
3. CC(=O)N/N=C\N; Ea = 35.0 kcal/mol
4. Cc1nnc[nH]1.O; Ea = 37.3 kcal/mol  (loss of water)
5. CC(=O)N/C=N\N; Ea = 39.7 kcal/mol